[R]CS(=O)(=O)Cl with vinyl alcohol (addition): computed barriers against R (gas phase, electronic energies; relative to separate molecules; closed-shell steps only; lowest routes found; machine-learned potential, ±0.8 kcal/mol)

R = carboxymethyl: C=CO.O=C(O)CCS(=O)(=O)Cl → O=C(O)CC=S(=O)(Cl)OCCO

| R | barrier (kcal/mol) | reaction energy (kcal/mol) |
|---|---|---|
| 4-pyridyl | 60.9 | +29.1 |
| isopropenyl | 69.3 | +31.3 |
| ethyl | 69.4 | +34.4 |
| chloro | 64.2 | +32.9 |
| methoxy | 76.8 | +38.4 |
| carboxymethyl | 63.4 | +33.5 |
| dimethylphosphino | 68.4 | +27.2 |
| acetamido | 63.8 | +34.7 |